Computed reactant, transition state and product (gas phase, no zero-point energy; machine-learned potential, ±0.5 kcal/mol)

SCOC1C=CO1 → O=C/C=C/OCS (ring opening)

13
reactant, positions in Å
S 0.53 -2.03 -1.85
C -0.57 -0.62 -1.54
O 0.02 0.43 -0.79
C 0.21 0.12 0.53
C 0.65 1.24 1.42
C -0.50 1.08 2.07
O -1.07 0.08 1.30
H 1.32 -1.39 -2.72
H -0.88 -0.19 -2.48
H -1.43 -1.03 -1.02
H 0.70 -0.85 0.66
H 1.54 1.83 1.51
H -1.01 1.46 2.94

13
transition state, 14.6 kcal/mol above the reactant
S 0.94 -1.94 -1.82
C -0.37 -0.72 -1.69
O -0.03 0.41 -0.87
C 0.03 0.18 0.42
C 0.47 1.19 1.35
C -0.57 1.05 2.22
O -1.50 0.32 1.68
H 1.75 -1.20 -2.59
H -0.61 -0.30 -2.66
H -1.23 -1.22 -1.26
H 0.01 -0.87 0.71
H 1.32 1.84 1.28
H -0.68 1.40 3.25

13
product, -24.3 kcal/mol relative to the reactant
S 0.93 -2.02 -1.73
C -0.11 -0.56 -1.96
O 0.14 0.49 -1.04
C -0.25 0.24 0.22
C -0.03 1.09 1.23
C -0.51 0.77 2.57
O -1.16 -0.22 2.85
H 2.07 -1.43 -2.10
H 0.06 -0.13 -2.94
H -1.14 -0.91 -1.88
H -0.77 -0.70 0.40
H 0.51 2.02 1.06
H -0.24 1.49 3.36

Bond lengths, start to saddle to product (Å; atoms in order): C4–O7 1.49, 1.99, 2.82